Calculated reaction path (gas phase, electronic energies; ±1.3 kcal/mol)

CC(C)C1=NN1CN → CC(C)N(C#N)CN

Start (Å)
C -0.50 1.39 1.14
C 0.72 0.46 1.11
C 0.86 -0.36 2.38
C 0.65 -0.42 -0.07
N 0.64 -1.62 -0.42
N 0.55 -0.30 -1.47
C -0.83 -0.18 -1.97
N -1.07 -0.97 -3.15
H -1.41 0.81 1.30
H -0.60 1.95 0.22
H -0.40 2.09 1.97
H 1.61 1.08 0.96
H -0.01 -0.99 2.52
H 1.74 -1.00 2.34
H 0.95 0.30 3.24
H -1.55 -0.47 -1.20
H -0.97 0.87 -2.22
H -0.94 -1.95 -2.93
H -0.40 -0.74 -3.86

Saddle point (Å), 33.8 kcal/mol above the start
C -0.67 1.07 1.20
C 0.64 0.35 1.03
C 1.00 -0.57 2.16
C 0.52 -0.74 -0.46
N 0.39 -1.90 -0.15
N 0.55 0.34 -1.25
C -0.72 0.41 -2.01
N -0.94 -0.75 -2.83
H -1.50 0.37 1.12
H -0.79 1.87 0.48
H -0.69 1.49 2.21
H 1.46 1.00 0.74
H 0.18 -1.26 2.37
H 1.90 -1.14 1.96
H 1.16 0.06 3.04
H -1.57 0.54 -1.33
H -0.65 1.29 -2.65
H -1.06 -1.58 -2.26
H -0.16 -0.90 -3.45

Product (Å), -48.7 kcal/mol from the start
C -0.98 0.96 1.32
C 0.35 0.58 0.67
C 1.31 -0.03 1.67
C -0.27 -1.57 -0.16
N -0.63 -2.66 0.07
N 0.17 -0.34 -0.47
C -0.46 0.22 -1.69
N -0.30 -0.59 -2.85
H -1.47 0.07 1.72
H -1.65 1.43 0.61
H -0.81 1.66 2.14
H 0.80 1.47 0.23
H 0.89 -0.94 2.11
H 2.25 -0.28 1.20
H 1.50 0.67 2.48
H -1.52 0.40 -1.53
H 0.03 1.18 -1.85
H -0.82 -1.46 -2.77
H 0.67 -0.83 -3.00

Bond lengths, start to saddle to product (Å; atoms in order): C2–C4 1.48, 1.85, 2.39; N5–N6 1.69, 2.50, 2.50; C2–N6 2.69, 2.28, 1.48